Isomers, calculated energies in kcal/mol (gas phase, no zero-point energy; best shapes found; ±0.5 kcal/mol)

C=C(C)P1SC1C < C=C1PC(C)CS1 < C=C(C)PC(C)=S < C=C(C)/P=C(\C)S < C=C1CC(C)(S)P1
0, 2, 19, 20, 22